[1,3] hydrogen shift, calculated reaction energy and barrier (electronic energies, gas phase; closed-shell steps only)

(reaction energy, barrier; kcal/mol)
C/C=C(\C)CC(N)S | C/C=C(\C)CC([NH3+])[S-] | +21.4 ± 0.6 | 34.6 ± 0.6
CC(=O)NC(C)CC=O | C=C(O)NC(C)CC=O | +26.6 ± 0.6 | 70.2 ± 0.6
COC(C)CC=O | COC(C)/C=C\O | +5.3 ± 0.3 | 73.9 ± 0.3
CC(F)CC=O | CC(F)/C=C\O | +6.9 ± 0.4 | 69.7 ± 0.4
CC(CC=O)[Si](C)(C)C | CC(/C=C\O)[Si](C)(C)C | +6.1 ± 0.6 | 74.1 ± 0.6
O=CCC(CS)c1ccco1 | O/C=C/C(CS)c1ccco1 | +7.9 ± 0.8 | 68.2 ± 0.8
C=C(N)OCNCCl | CC(=N)OCNCCl | -11.6 ± 0.6 | 62.1 ± 0.6
CSC(C)CC=O | CSC(C)/C=C/O | +8.0 ± 0.5 | 68.8 ± 0.5
COC(CC=O)C[N+](=O)[O-] | COC(/C=[N+](\[O-])O)CC=O | +14.6 ± 0.7 | 67.4 ± 0.7
CC(=O)CC(C=O)CC=O | C=C(O)CC(C=O)CC=O | +12.6 ± 0.4 | 70.0 ± 0.4
O=CCC(CCO)B(O)O | O/C=C/C(CCO)B(O)O | +14.1 ± 0.7 | 76.2 ± 0.7
NC(=O)C(CC=O)COC(F)(F)F | [NH3+]/C([O-])=C(\CC=O)COC(F)(F)F | +38.3 ± 0.9 | 81.0 ± 0.9
O=CC(F)Br | O/C=C(/F)Br | +8.9 ± 0.4 | 72.6 ± 0.4
O=CCCCCCl | O/C=C/CCCCl | +8.1 ± 0.5 | 70.2 ± 0.5
CP(C)C(CC=O)CCO | CP(C)C(/C=C/O)CCO | +7.1 ± 0.7 | 69.0 ± 0.7